Computed reactions, easiest found (gas phase, no zero-point energy; relative to separate molecules; products apart, ions in contact; closed-shell steps only; from a machine-learned potential)

reaction, barrier, reaction energy (kcal/mol)
C=NOC(CC)OC >> C/C=C\OC.CN=O  60 ± 1  35 ± 1
C=NOC(CC)OC >> C=[N+]([O-])C(CC)OC  65 ± 1  6 ± 1
C=NOC(CC)OC >> [CH]NOC(CC)OC  80 ± 1  41 ± 1
CCC(=O)CC(C)CP >> CC[C@@]1(O)C[C@@H](C)CP1  45 ± 1  -7 ± 1
CCC(=O)CC(C)CP >> CC[C@@H]1C[C@@H](C)CPO1  63 ± 1  -16 ± 1
CCC(=O)CC(C)CP >> CC.CC1CPC(=O)C1  77 ± 1  4 ± 1
CCC(=O)CC(C)CP >> CCC(=O)PCC(C)C  84 ± 1  -1 ± 1
CCC(=O)CC(C)CP >> CC.CC(C=C=O)CP  89 ± 1  29 ± 1
CCC(=O)CC(C)CP >> C=P.CCCC(=O)CC  90 ± 1  25 ± 1
C=CN=C=C(CC)SC >> CC/C(SC)=C1/CC=N1  39 ± 1  -3 ± 1
C=CN=C=C(CC)SC >> C#C.CCC(C#N)SC  55 ± 1  12 ± 1
C=CN=C=C(CC)SC >> C=C.C=CNC#CSC  64 ± 1  37 ± 1
C=CN=C=C(CC)SC >> C=C=NC#CCC.CS  73 ± 2  40 ± 1
C=C(C#CBr)C(C)SC(N)N >> C=C(C#CBr)C(C)S.N=CN  34 ± 1  10 ± 1
C=C(C#CBr)C(C)SC(N)N >> C#CC(=C)C(C)SC(N)=[NH2+].[Br-]  47 ± 1  -24 ± 1
C=C(C#CBr)C(C)SC(N)N >> C=C1/C(=C\Br)C(N)(N)SC1C  54 ± 2  -40 ± 1
C=C(C#CBr)C(C)SC(N)N >> C=C=C=CBr.C=CSC(N)N  63 ± 1  29 ± 1
C/C=C(/C)SN.C=NCNC >> CCC(C)(C/N=C/NC)SN  31 ± 1  -37 ± 1
C=NC(C)CC.CC#CC[SiH3] >> CC/C(C)=N/C/C(C)=C/C[SiH3]  35 ± 1  -37 ± 1
C=NC(C)CC.CC#CC[SiH3] >> C=C=C(C[SiH3])CNC(C)CC  35 ± 1  -17 ± 1
C=NC(C)CC.CC#CC[SiH3] >> C=N[SiH2]CC#CC.CCCC  83 ± 1  -17 ± 1